Calculated relative energies of isomers, kJ/mol (electronic energies, gas phase; best shapes found; from a machine-learned potential)

C/C=C(C)\C=C\C  0
C=C(C)/C(C)=C\C  12 ± 1
C=CC(=C)CCC  16 ± 1
C=C[C@@]1(C)C[C@@H]1C  53 ± 1
C[C@H]1CC12C[C@@H]2C  104 ± 1

PC1=C\OSCO[SiH2]/C=C\1  0
O=CSOC1[SiH2]CC=C1P  35 ± 3
O[C@H]1[SiH2]C=C[C@@]1(P)OC=S  39 ± 3
P[C@@]12C=C[SiH2][C@@H]1OSCO2  78 ± 3
C1O[C@]23P[C@H]2C[SiH2][C@@H]3OS1  79 ± 3
OCSOC1[SiH2]C=CC1=P  88 ± 3
PC1(OC[S-])C=C[SiH2][O+]=C1  189 ± 9

C#CC(N)C#CCCCl  0
C=C1NC1C#CCCCl  8 ± 3
C=C1C(=C=CCCl)C1N  33 ± 3

C[C@@H]1BO[C@H](F)N1C  0
CC1[BH2-]OC(F)=[N+]1C  55 ± 2
CC1=[N+](C)C(F)O[BH2-]1  67 ± 2

CCC1(C#N)CC1(F)F  0
CC[C@@]1(F)C[C@@]1(F)C#N  34 ± 3
C/C=C(/F)CC(F)=C=N  112 ± 3

O=C1C=NNC1OC(F)(F)F  0
[N-]=[N+]=CC(=O)COC(F)(F)F  20 ± 3
FC(F)(F)OCc1cnno1  52 ± 3